Reactions found by calculation (electronic energies, gas phase; from a machine-learned potential, ±0.7 kcal/mol)

N=C=C=C1C[BH:1][N:2]=N[C:3]1=[S:4] → N=C=C=C1C[BH:1][S:4][C:3]12N=[N:2]2 (rearrangement): broken B1–N2; formed B1–S4, N2–C3; barrier 29.2 kcal/mol   ΔE -17.9 kcal/mol

B1CC(=C=C=[NH:1])C(=[S:2])N=N1 → B1CC2=C(N=N1)[S:2][NH:1]C#C2 (ring closure (ring of 6)): formed N1–S2; barrier 45.0 kcal/mol   ΔE 32.6 kcal/mol

S=C1N=NBCC1=[C:2]=C=[NH:1] → S=C1N=NBC/C1=[CH:2]\C#[N:1] (rearrangement): broken N1–H3; formed C2–H3; barrier 69.7 kcal/mol   ΔE -39.3 kcal/mol